Isomers by computed energy, kcal/mol (gas phase, no zero-point energy; best shapes found; from a machine-learned potential)

isomer,energy
COCC1=CCC(C)=C1N=O,0.0
COCC1=C(N=O)C(C)C=C1,0.9 ± 0.8
COCC1=C(N=O)C(C)=CC1,1.4 ± 2.1

isomer,energy
FC1CCSCO1,0.0
FC1COCSC1,7.5 ± 0.5
FCC1CSCO1,10.3 ± 0.5
OCSC/C=C/F,19.6 ± 0.5
OCS/C=C/CF,20.3 ± 0.5
OCS/C=C\CF,20.8 ± 0.5
[CH]SCC(O)CF,60.1 ± 0.5

isomer,energy
NC(=O)SN1CCC1Cl,0.0
NC(=S)OCN1CC1Cl,17.5 ± 0.6
NC(=S)ON1CCC1Cl,36.4 ± 0.6
N=C(S)ON1CCC1Cl,48.8 ± 0.6

isomer,energy
O=C(CO)NS,0.0
OC/C(O)=N\S,12.5 ± 0.4
OC/C(O)=[NH+]\[S-],20.9 ± 0.4

isomer,energy
CCC#C/C(=N/C)NN,0.0
CC=C=C=C(NC)NN,10.6 ± 0.6
CC=C=C=C([N-]N)[NH2+]C,44.5 ± 0.6

isomer,energy
CC1=C(C)C(=N)CC1,0.0
CC/C(C)=C(\C)C#N,5.3 ± 0.6
CC(C#N)C1(C)CC1,15.1 ± 0.6
CC(=C=N)C1(C)CC1,41.4 ± 0.6

isomer,energy
CN1COCCP1O,0.0
CC1OCN(C)P1O,0.3 ± 0.6
CC1CN(PO)CO1,6.2 ± 0.6
CN1COCCOP1,18.0 ± 0.6
C=COCN(C)PO,21.5 ± 0.6
C=COC[NH+](C)P[O-],40.9 ± 0.6

isomer,energy
OP1CP=C1Cl,0.0
ClC12OP1CP2,19.9 ± 0.4
ClPC12CP1O2,25.8 ± 0.4
OC1(Cl)P=CP1,29.2 ± 0.4
ClC1=[O+][P-]CP1,35.1 ± 2.1

isomer,energy
C/[O+]=C/CCc1ccncc1,0.0
C=[O+]CCCc1ccncc1,7.6 ± 0.8
COCC[CH+]c1ccncc1,19.0 ± 0.8

isomer,energy
O=C1C=COCS1,0.0
O=C=CCOC=S,18.1 ± 0.5
OC1=C=COCS1,49.2 ± 0.5